Lowest calculated barriers found (gas phase, no zero-point energy; products apart; machine-learned potential)

reaction, barrier, reaction energy (kJ/mol)
C=C=C=C(F)N(C)CC -> C=C.C=C=C/C(F)=N/C | 209 ± 3 | 13 ± 3
C=C=C=C(F)N(C)CC -> C=C.C=C=C/C(F)=N\C | 224 ± 3 | 24 ± 3
C=C=C=C(F)N(C)CC -> C=C=C(C)/C(F)=N/CC | 300 ± 3 | -114 ± 3
C=C=C=C(F)N(C)CC -> C[C@@H]1CC#C[C@@H](F)N1C | 318 ± 9 | 48 ± 3